Calculated reaction energies (gas phase, electronic energies; reactants and products apart; closed-shell steps only; from a machine-learned potential)

product, reaction energy (eV)

**N[C@H]1CP(=[NH2+])=C([O-])[C@@H]1N**
N.NC1=CCP(=[NH2+])=C1[O-]	0.20 ± 0.03
N.NC1=CC([O-])=P(=[NH2+])C1	-0.01 ± 0.03
CP(=[NH2+])=C([O-])C(N)C=N	0.54 ± 0.03


**C/C=N/[C@H](CO)S[C@H](C)O**
CC(O)=S.CC/N=C/CO	0.24 ± 0.03
C[C@@H]1N[C@@H](S[C@H](C)O)CO1	-0.24 ± 0.03
C=C(/N=C/C)SC(C)O.O	0.38 ± 0.03


**BN(C)CC#N**
B=NC.C=C=N	1.76 ± 0.02
BN=C.C=C=N	2.11 ± 0.02
BN(C)C1C=N1	1.68 ± 0.02
CN1BN=CC1	-0.74 ± 0.02
CN1BN[C]C1	0.30 ± 0.02
BN1C[C]NC1	1.54 ± 0.02


**C=C=C(CO)C(C)F**
C=O.CC#CC(C)F	0.84 ± 0.02
C=C=C(C=C)CO.F	0.57 ± 0.02
C=CF.CC#CCO	1.20 ± 0.02
C#C/C(=C\C)CO.F	0.53 ± 0.02
C=C[C@]1([C@H](C)F)CO1	-0.09 ± 0.02
C=C=CC(C)F.C=O	0.88 ± 0.02
CC1=C(C(C)F)CO1	-0.18 ± 0.03


**CCN1NN1CC(C)=S**
CC/N=[NH+]/[N-]CC(C)=S	-0.89 ± 0.03
CC/N=[N+](\[NH-])CC(C)=S	-1.02 ± 0.03
CC/N=[NH+]\[N-]CC(C)=S	-0.90 ± 0.03
CCNN/N=C\C(C)=S	-1.08 ± 0.03
CCNN/N=C/C(C)=S	-1.34 ± 0.03


**C#COC=N.C1=C[C@H]2N[C@H]2C1**
N=C[C@@H]1C[C@@H]2N[C@@H]2[C@@H]1C=C=O	-2.50 ± 0.03
C#CO[C@H](N)[C@@H]1C=C[C@@H]2N[C@H]12	-0.88 ± 0.03
C#COCN[C@@H]1C=C[C@@H]2N[C@H]12	-0.41 ± 0.03


**C=C=C(O)CP.C=CCC=C=O**
C=CCCC(=O)C(=C)C(=O)CP	-2.39 ± 0.04
C=C(C(=O)CP)C(C)CC=C=O	-2.29 ± 0.04
C=C(CCCC=C=O)/C(O)=C/P	-1.94 ± 0.04
C=C=C(O)CPC(C=O)CC=C	-1.18 ± 0.04


**CC1=C(F)NNCO1**
C=N.CC(=O)C(=N)F	-0.56 ± 0.03
C=NNC(F)C(C)=O	-0.39 ± 0.02
CN/N=C(/F)C(C)=O	-0.61 ± 0.02


**C[C@]1(O)C[C@](O)(N=N)O1**
CC(=O)CC(O)(O)N=N	-0.53 ± 0.03
CC(O)(O)CC(=O)N=N	-0.28 ± 0.03


**C[C@]12CN[C@H](NO1)N(O)C2**
CC1(CNO)CN=CNO1	0.14 ± 0.03
CC1(ON)CN=CN(O)C1	0.07 ± 0.03
C=C1CNC(NO)N(O)C1	0.31 ± 0.03


**C=C(C(=S)CN)C(C)Cl**
CC(Cl)C1=C(CN)SC1	-0.02 ± 0.03
C/C(=C(/[S-])C=[NH2+])C(C)Cl	-0.02 ± 0.03
C=CC(=C)C(=S)CN.Cl	0.88 ± 0.03
C=N.CC(=C=S)C(C)Cl	1.06 ± 0.03
C=C=C(S)CN.C=CCl	1.83 ± 0.03
C[C@H](Cl)[C@]1(C)NCC1=S	0.17 ± 0.03


**CC1C(N)=C1Cl.NC=C=C=C=S**
C[C@H]1[C@@]2(Cl)SC#C/C(=C/N)[C@@]12N	-1.82 ± 0.04
C[C@H]1[C@@H](Cl)[C@]1(N)C(=C=C=S)C=N	-2.50 ± 0.04
C[C@H]1[C@]2(N)[C@H](N)C#CC(=S)[C@]12Cl	-1.51 ± 0.04
C[C@H]1[C@@H](N)[C@]1(Cl)C(=C=S)C#CN	-2.01 ± 0.04